Loss of carbon monoxide, calculated (gas phase, electronic energies; products apart; closed-shell steps only)

(barrier, reaction energy; kJ/mol)
CC(N)(Cl)C(=S)OC=O → CC(N)(Cl)C(O)=S.[C-]#[O+]: 215 ± 3, -17 ± 3
O=C1O[C@@]2(C(=O)F)C[C@@H]12 → C=CC(=O)C(=O)F.[C-]#[O+]: 231 ± 3, -33 ± 3
CCC1(F)CC(=O)OCN1C → CCC1(F)COCN1C.[C-]#[O+]: 441 ± 3, 90 ± 3
C=C=CC(=C)[Si](C)(C=O)CF → C=C=C/C(C)=[Si](/C)CF.[C-]#[O+]: 177 ± 3, 77 ± 3
O=C(F)[Si@@H]1C[C@H]1F → F[C@@H]1C[Si@H]1F.[C-]#[O+]: 63 ± 2, -122 ± 2
CC1(N)OC[SiH2]C1=O → CC1(N)OC[SiH2]1.[C-]#[O+]: 276 ± 9, 65 ± 2
CC(N)[SiH2]C(=O)Br → CC(N)[SiH2]Br.[C-]#[O+]: 56 ± 2, -92 ± 2
CC1(C(=O)O)CC1 → CC1(O)CC1.[C-]#[O+]: 493 ± 1, 119 ± 1
C[C@@H](O)[C@](C)(CN)OC=O → C[C@@H](O)[C@@](C)(O)CN.[C-]#[O+]: 291 ± 3, 38 ± 3
C/C(=C/O)C(=O)C(=O)Cl → C/C(=C/O)C(=O)Cl.[C-]#[O+]: 153 ± 3, -11 ± 3
C[SiH2]C(=O)Br → C[SiH2]Br.[C-]#[O+]: 61 ± 2, -90 ± 2
C/N=C(/CC(C)O)C(=O)Br → C/N=C(\Br)CC(C)O.[C-]#[O+]: 159 ± 3, 2 ± 3